Isomers by computed energy, kJ/mol (gas phase, electronic energies; best shapes found)

| isomer | energy |
|---|---|
| C=C(F)/C=C/N | 0 |
| C=C(F)CC=N | 16 ± 2 |
| N=C[C@H]1C[C@@H]1F | 52 ± 2 |

| isomer | energy |
|---|---|
| C/C(CCl)=C(/C=S)ON | 0 |
| CC(=C\Cl)/C(=C\S)ON | 7 ± 3 |
| C=C(CCl)/C(=C/S)ON | 9 ± 3 |
| C=C(C)/C(=C\SCl)ON | 14 ± 3 |

| isomer | energy |
|---|---|
| CSC(=O)C/C(Br)=N\O | 0 |
| CS/C(O)=C(\Br)CN=O | 141 ± 3 |
| CS[C@]1(O)C[C@@]1(Br)N=O | 184 ± 3 |

| isomer | energy |
|---|---|
| CC/C=C/C#CCO | 0 |
| CC/C=C/C=C1\CO1 | 20 ± 1 |
| CCCC=C=C=CO | 24 ± 1 |
| C=C=C=CC(O)CC | 29 ± 1 |
| CCCC=C=C1CO1 | 100 ± 1 |

| isomer | energy |
|---|---|
| CC(=N)C(O)C(C)=O | 0 |
| CC(=N)C(C)(O)C=O | 22 ± 2 |
| CC(=N)[C@]1(C)O[C@H]1O | 90 ± 2 |
| C=C1N[C@H](O)[C@@]1(C)O | 93 ± 2 |

| isomer | energy |
|---|---|
| ClC12C=CC=C(CCC1)C2 | 0 |
| ClC1=CC=CC2(CCC2)C1 | 5 ± 3 |
| ClC1=CC2(CC=C1)CCC2 | 10 ± 3 |
| Cl[C@H]1C=C[C@@H]2[C@H]3CC[C@@]23C1 | 45 ± 3 |
| ClC1=CC2(CCC2)[C@H]2C[C@@H]12 | 59 ± 3 |
| Cl[C@H]1C=C[C@@H]2[C@H]1C21CCC1 | 69 ± 3 |

| isomer | energy |
|---|---|
| N=C1CCCSC1 | 0 |
| NCC1=CCCS1 | 30 ± 2 |
| C=NC1CCCS1 | 41 ± 2 |
| C1CSC2(C1)CN2 | 79 ± 2 |
| C=CCC1(S)CN1 | 152 ± 2 |
| [CH2-]/[NH+]=C1\CCCS1 | 169 ± 2 |
| SCCCC1=NC1 | 173 ± 2 |

| isomer | energy |
|---|---|
| F[C@]1(Cl)CCCS[C@H]1Br | 0 |
| F[C@H]1SCCC[C@]1(Cl)Br | 16 ± 3 |
| C=CC[C@](F)(Cl)[C@@H](S)Br | 99 ± 3 |

| isomer | energy |
|---|---|
| NC1(/C=N/O)CC1 | 0 |
| NC1(CN=O)CC1 | 72 ± 2 |
| [NH2+]=C1CCN([O-])C1 | 111 ± 9 |
| [NH3+]C1(CN=O)[CH-]C1 | 364 ± 2 |

| isomer | energy |
|---|---|
| C/C=N/C1(/C=N/C)CCCN1 | 0 |
| C/C=N/C(/C=N/C)=N/CCC | 49 ± 3 |
| C=NC(/C=N/C)(CC)/N=C/C | 74 ± 3 |
| C=N[C@H]1N(CC)[C@@]12CCCN2 | 92 ± 3 |
| C/C=N/C(=C=NC)NCCC | 122 ± 3 |